Isomers by computed energy, kcal/mol (electronic energies, gas phase; best shapes found; ±0.9 kcal/mol)

isomer,energy
COc1ccc(CC(=O)C#N)cc1,0
COc1ccc([C@H]2O[C@@H]2C#N)cc1,20
COC1=CC/C(=C\C(=O)C#N)C=C1,23